Computed reactions, easiest found (gas phase, electronic energies; products apart, ions in contact; from a machine-learned potential)

OC1(O)CNOC1=S

| product | barrier (kJ/mol) | reaction energy (kJ/mol) | kind |
|---|---|---|---|
| C=[NH2+].O=C(O)C(=O)[S-] | 119 ± 3 | -107 ± 2 |  |
| C=N.O=C(O)C(=O)S | 145 ± 3 | -90 ± 2 |  |
| O=C(O)CNO[C]S | 189 ± 2 | 157 ± 2 |  |
| O.O=C1CNOC1=S | 202 ± 2 | 71 ± 2 | loss of water |
| O.Oc1c[nH]oc1=S | 289 ± 2 | 30 ± 2 | loss of water |

C=NC(/C(C)=C\C)=C(\C)S

| product | barrier (kJ/mol) | reaction energy (kJ/mol) | kind |
|---|---|---|---|
| C=N/C(C(C)=S)=C(\C)CC | 115 ± 3 | 13 ± 3 | [1,5] hydrogen shift |

COC(=O)[C@](C)(N)[C@H](O)Br

| product | barrier (kJ/mol) | reaction energy (kJ/mol) | kind |
|---|---|---|---|
| Br.COC(=O)C(C)(N)C=O | 154 ± 3 | 76 ± 3 | loss of hydrogen bromide |
| CC(N)(C=O)C(=O)Br.CO | 181 ± 3 | 135 ± 3 | loss of methanol |
| C=C(C(=O)OC)C(O)Br.N | 326 ± 3 | 84 ± 3 | loss of ammonia |
| CO.C[C@]1([C@H](O)Br)NC1=O | 337 ± 3 | 238 ± 3 | loss of methanol |

Cc1cc(C(F)F)n[nH]1

| product | barrier (kJ/mol) | reaction energy (kJ/mol) | kind |
|---|---|---|---|
| Cc1cc(C(F)F)[nH]n1 | 217 ± 3 | 8 ± 3 | [1,5] hydrogen shift |
| CC1C=C(C(F)F)N=N1 | 233 ± 3 | 127 ± 3 | [1,5] hydrogen shift |
| C=C1C=C(C(F)F)NN1 | 464 ± 3 | 148 ± 3 | [1,5] hydrogen shift |
| C=C=C/C(=N\N)C(F)F | 480 ± 3 | 230 ± 3 |  |

C[C@]12CC[C@H](C1)N2

| product | barrier (kJ/mol) | reaction energy (kJ/mol) | kind |
|---|---|---|---|
| C=CCCC(C)=N | 193 ± 9 | -17 ± 2 |  |
| C=C1CCC(N)C1 | 320 ± 2 | -50 ± 2 |  |
| C=C1CCC(C)N1 | 375 ± 2 | -62 ± 2 |  |

BC1CC(=N)C1

| product | barrier (kJ/mol) | reaction energy (kJ/mol) | kind |
|---|---|---|---|
| BN[C@@]12C[C@H]1C2 | 100 ± 2 | -31 ± 2 |  |
| N=C1CBCC1 | 102 ± 2 | -133 ± 2 |  |
| BC1CCC1=N | 112 ± 2 | -7 ± 2 |  |
| C=C[BH2-]CC#[NH+] | 185 ± 2 | 63 ± 2 |  |
| [NH2+]=C1C[C@H]2[BH2-][C@@H]12 | 286 ± 2 | 2 ± 2 |  |